Isomers, calculated energies in kJ/mol (gas phase, electronic energies; best shapes found; from a machine-learned potential)

| isomer | energy |
|---|---|
| CC(C=C=N)CCl | 0 |
| CC=C=C(N)CCl | 29 ± 2 |
| CC(Cl)CC#CN | 38 ± 2 |
| CC(C#CN)CCl | 47 ± 2 |
| CCC(Cl)C#CN | 51 ± 2 |

| isomer | energy |
|---|---|
| C[C@@H]1O[C@H](N)CN1C | 0 |
| CC(N)N(C)CC=O | 46 ± 2 |
| CC(O)N(C)/C=C\N | 48 ± 2 |
| CC(O)N(C)/C=C/N | 52 ± 2 |
| CC(O)N(C)CC=N | 56 ± 2 |

| isomer | energy |
|---|---|
| C=C=CC(C)C(=O)Br | 0 |
| C=C=CC(O)(Br)C=C | 76 ± 2 |
| C#C[C@@H]1[C@@H](C)[C@@]1(O)Br | 112 ± 2 |

| isomer | energy |
|---|---|
| CC1(O)CN=S=N1 | 0 |
| CC1(O)CN=[N+]1[S-] | 91 ± 2 |
| CC1(O)C[N+]([S-])=N1 | 101 ± 2 |
| CC(=O)N1SN1C | 121 ± 2 |
| CC1(O)CN2SN21 | 173 ± 2 |

| isomer | energy |
|---|---|
| COC(N)CC(C)=C=S | 0 |
| CC#CSCC(N)OC | 52 ± 3 |
| CO[C@@H]1CS[C][C@H](C)N1 | 120 ± 3 |

| isomer | energy |
|---|---|
| C/C=N\C/C(C)=C\O | 0 |
| CCN1CC1(C)C=O | 37 ± 2 |
| C=CN1CC1(C)CO | 78 ± 2 |

| isomer | energy |
|---|---|
| COC1(N)OCNC1=C(C)C | 0 |
| COC(=N)C(NCO)=C(C)C | 6 ± 3 |
| C=NC(=C(C)C)C(N)(O)OC | 55 ± 3 |

| isomer | energy |
|---|---|
| [CH+](C1CC1)C1CC1 | 0 |
| C=CC[CH+]C1CC1 | 26 ± 1 |
| C=CCC/C=C/[CH2+] | 36 ± 1 |
| [CH2+]/C=C/CC1CC1 | 50 ± 1 |
| C=CCC[C+]1CC1 | 140 ± 1 |

| isomer | energy |
|---|---|
| C#C/C(=C\Cl)C(=S)NC | 0 |
| C#CC(=C\Cl)/C(S)=N\C | 75 ± 3 |
| CN[C@@]12SC=C=C1[C@@H]2Cl | 271 ± 3 |

| isomer | energy |
|---|---|
| CC/C(C=N)=C/OCO | 0 |
| N[C@@H]1CC[C@@]12COCO2 | 1 ± 3 |
| N=CCC/C=C/OCO | 19 ± 3 |
| NC1CC/C1=C/OCO | 50 ± 3 |